Calculated reactions, lowest barriers found (gas phase, electronic energies; products apart; closed-shell steps only; from a machine-learned potential)

Reactions of N#CC(F)(F)C(Cl)N1CC1

| product | barrier (kJ/mol) | reaction energy (kJ/mol) |
|---|---|---|
| C/C=N/C(Cl)C(F)(F)C#N | 252 ± 9 | -79 ± 3 |
| N#CC(F)(F)/C=N/CCCl | 258 ± 3 | -59 ± 3 |
| N#CC(F)(F)C(Cl)[NH+]1[CH-]C1 | 304 ± 3 | 248 ± 3 |
| F.N#C/C(F)=C(\Cl)N1CC1 | 325 ± 3 | 89 ± 3 |
| N#C[C@@]1(F)[C@@H](Cl)N1CCF | 372 ± 3 | 26 ± 3 |
| N#CC(F)(F)C1CN1CCl | 383 ± 4 | -15 ± 3 |